Calculated relative energies of isomers, kcal/mol (gas phase, electronic energies; best shapes found; ±0.5 kcal/mol)

isomer,energy
CC(=N)C(C)(C)C,0
C=C(N)C(C)(C)C,4
CNC(C)=C(C)C,13
CC1(C)CC1(C)N,14